Calculated relative energies of isomers, kcal/mol (gas phase, electronic energies; best shapes found; machine-learned potential)

C/N=C\C(=S)/C(C)=N\C  0.0
CN=C=C(S)/C(C)=N\C  4.3 ± 0.6
C=C(NC)C(S)=C=NC  4.8 ± 0.6
C/N=C(/C)[C-](C#N)[SH+]C  17.6 ± 0.7
C=N[C]/C(S)=C(/C)NC  17.8 ± 0.6

---

C/C=C(/C)C(=O)C(C)C  0.0
C=C/C(C)=C(/CC)OC  23.3 ± 0.4
C/C=C(C)\C(=C\C)OC  23.4 ± 0.4
CC/C(OC)=C1\CC1C  38.1 ± 0.4

---

O=CCC(=O)Oc1ccccc1  0.0
O=C(/C=C/O)Oc1ccccc1  2.4 ± 0.5
O=CCC(=O)C1C=CC=CC1=O  23.9 ± 0.5
O=C1CC(=O)C2C=CCC(=C2)O1  40.7 ± 0.5
O=C1C[C@@H]2O[C@H]3C=C[C@@H]2C=C3O1  57.1 ± 0.5

---

CC1CC(=O)C=C([Si](C)(C)C)O1  0.0
C[Si](C)(C)C1=CC(=O)CCCO1  10.9 ± 0.8
C=CCC(=O)CC(=O)[Si](C)(C)C  18.0 ± 0.8
C=CCC(=O)/C=C(/O)[Si](C)(C)C  18.6 ± 0.8
C[Si](C)(C)C(=O)CC1C=CCO1  22.5 ± 0.8
C=CC/C(O)=C\C(=O)[Si](C)(C)C  24.7 ± 0.8

---

CCNC(=O)CCO  0.0
CCN(C=O)CCO  10.4 ± 0.6
C/C=N/C(O)CCO  26.1 ± 0.6
C/C=N\C(O)CCO  29.1 ± 0.6
CCN1OC1CCO  69.0 ± 0.6

---

C=C1CC(O)(C(F)(F)F)CC1=O  0.0
C=C(C)/C(O)=C/C(=O)C(F)(F)F  7.4 ± 0.8
C=C(C)C(=O)/C=C(\O)C(F)(F)F  7.8 ± 0.9
C=C1COC(C(F)(F)F)CC1=O  12.1 ± 0.8
C=C(C)C(=O)CC(=O)C(F)(F)F  13.3 ± 0.8
C=C(C)C(=O)/C=C(/O)C(F)(F)F  21.4 ± 0.8
CC1(C)C(=O)C1C(=O)C(F)(F)F  35.0 ± 0.8
CC1=C(CC(=O)C(F)(F)F)OC1  40.1 ± 0.8
C=C1CC1(O)CC(=O)C(F)(F)F  47.9 ± 0.8